Computed reactions, easiest found (gas phase, no zero-point energy; reactants and products apart; closed-shell steps only; machine-learned potential)

Start: CC[C@@]1(CCl)SC[C@@H]1C
* CC[C@@]1(Cl)CSC[C@@H]1C, activation energy 155 ± 3 kJ/mol; ΔE -64 ± 3 kJ/mol
* CC/C(=C/Cl)C(C)CS, activation energy 245 ± 9 kJ/mol; ΔE 28 ± 3 kJ/mol

---

Start: C[C@@H]1[C@@H](C#N)OP1C
* C/C=C/C#N.CP=O, activation energy 190 ± 2 kJ/mol; ΔE 39 ± 2 kJ/mol  (retro-[2+2] cycloaddition)
* C=P[C@H](C)[C@H](O)C#N, activation energy 239 ± 2 kJ/mol; ΔE 75 ± 2 kJ/mol
* C/C=P/C.N#CC=O, activation energy 263 ± 2 kJ/mol; ΔE 151 ± 2 kJ/mol  (retro-[2+2] cycloaddition)
* C=POC(C#N)CC, activation energy 264 ± 9 kJ/mol; ΔE 23 ± 2 kJ/mol
* CPC(C)C(=O)C#N, activation energy 352 ± 3 kJ/mol; ΔE 12 ± 2 kJ/mol
* C/P=C(\C)C(O)C#N, activation energy 364 ± 2 kJ/mol; ΔE 61 ± 2 kJ/mol

---

Start: C=C1OCC=C(ON)C1(N)F
* C=C1OC=CC(ON)=C1N.F, activation energy 168 ± 3 kJ/mol; ΔE 8 ± 3 kJ/mol  (loss of hydrogen fluoride)
* C=C1OCC=C(ON)C1=N.F, activation energy 172 ± 3 kJ/mol; ΔE 48 ± 3 kJ/mol  (loss of hydrogen fluoride)
* C=C[C@@]1(ON)CC(=O)[C@]1(N)F, activation energy 183 ± 3 kJ/mol; ΔE 11 ± 3 kJ/mol  ([3,3] sigmatropic shift)
* C=C1OCC[C@@]2(ON)N[C@@]12F, activation energy 341 ± 3 kJ/mol; ΔE 52 ± 3 kJ/mol

---

Start: CC#COBr.S=C/N=C\Br
* C/C=C(\OBr)C(Br)N=C=S, activation energy 123 ± 3 kJ/mol; ΔE -268 ± 3 kJ/mol  (addition)

---

Start: COCC=O.O=C=NNCBr
* COCC(O)C(=O)/N=N/CBr, activation energy 139 ± 3 kJ/mol; ΔE -29 ± 3 kJ/mol  (addition)

---

Start: CC(C)(C#N)CN
* C=N.CC(C)=C=N, activation energy 244 ± 2 kJ/mol; ΔE 211 ± 2 kJ/mol
* CC1(C)[C]NNC1, activation energy 361 ± 2 kJ/mol; ΔE 241 ± 2 kJ/mol
* CC1(C)CNC1=N, activation energy 373 ± 2 kJ/mol; ΔE 58 ± 2 kJ/mol
* C=N.CC(C)C#N, activation energy 430 ± 2 kJ/mol; ΔE 99 ± 2 kJ/mol

---

Start: C[BH2-][NH+](C(C)=O)C1CO1
* C[BH2-]/[N+](=C/CO)C(C)=O, activation energy 183 ± 3 kJ/mol; ΔE -58 ± 3 kJ/mol
* BNC1CO1.CC(C)=O, activation energy 188 ± 3 kJ/mol; ΔE -40 ± 3 kJ/mol  (loss of acetone)
* C[BH2-]/[N+](=C(/C)O)C1CO1, activation energy 208 ± 3 kJ/mol; ΔE -30 ± 3 kJ/mol  ([1,3] hydrogen shift)
* C[BH2-][NH+](CC=O)C(C)=O, activation energy 251 ± 3 kJ/mol; ΔE -99 ± 3 kJ/mol

---

Start: CC=C=C(P)C(C)O
* CC=O.CCC#CP, activation energy 178 ± 2 kJ/mol; ΔE 51 ± 2 kJ/mol  (loss of acetaldehyde)
* C/C=C\C(=P)C(C)O, activation energy 202 ± 2 kJ/mol; ΔE -47 ± 2 kJ/mol  ([1,3] hydrogen shift)
* C=CO.CCC#CP, activation energy 248 ± 2 kJ/mol; ΔE 90 ± 2 kJ/mol
* C=CC(P)=C=CC.O, activation energy 299 ± 2 kJ/mol; ΔE 51 ± 2 kJ/mol  (loss of water)
* CC=C=CP.CC=O, activation energy 339 ± 2 kJ/mol; ΔE 66 ± 2 kJ/mol  (loss of acetaldehyde)

---

Start: Cc1oc(N)cc1N=S
* C=C1OC(N)=C/C1=[NH+]\[S-], activation energy 180 ± 9 kJ/mol; ΔE -18 ± 9 kJ/mol  ([1,4] hydrogen shift)
* C/C(O)=C(/C=C=N)N=S, activation energy 190 ± 9 kJ/mol; ΔE 105 ± 9 kJ/mol
* CC(=O)/C(C=C=N)=N/S, activation energy 218 ± 9 kJ/mol; ΔE 20 ± 9 kJ/mol
* NC1=CC2=NSCC2O1, activation energy 269 ± 9 kJ/mol; ΔE -72 ± 9 kJ/mol
* C=C1OC(N)C=C1N=S, activation energy 371 ± 9 kJ/mol; ΔE 88 ± 9 kJ/mol  ([1,5] hydrogen shift)
* CC1OC(=N)C=C1N=S, activation energy 412 ± 9 kJ/mol; ΔE 32 ± 9 kJ/mol  ([1,5] hydrogen shift)

---

Start: CC1=NOC1O.COC1=CSC1
* COC1=CS[C@@H]1N1O[C@@H](O)[C@@H]1C, activation energy 150 ± 4 kJ/mol; ΔE -62 ± 4 kJ/mol  (addition)

---

Start: OC1(F)C=CCO1
* F.O=C1C=CCO1, activation energy 121 ± 2 kJ/mol; ΔE -15 ± 2 kJ/mol  (loss of hydrogen fluoride)
* O=C(F)/C=C\CO, activation energy 184 ± 2 kJ/mol; ΔE 2 ± 2 kJ/mol
* F.Oc1ccco1, activation energy 190 ± 2 kJ/mol; ΔE 38 ± 2 kJ/mol  (loss of hydrogen fluoride)
* OC1=CC(F)CO1, activation energy 210 ± 2 kJ/mol; ΔE 28 ± 2 kJ/mol  ([1,3] shift of a group)
* F.OC1=C=CCO1, activation energy 251 ± 2 kJ/mol; ΔE 240 ± 2 kJ/mol  (loss of hydrogen fluoride)
* Fc1ccco1.O, activation energy 294 ± 2 kJ/mol; ΔE 59 ± 2 kJ/mol  (loss of water)
* OC1C=C(F)OC1, activation energy 314 ± 2 kJ/mol; ΔE 58 ± 2 kJ/mol  ([1,3] shift of a group)

---

Start: C/C(=C\S)NO.C=N[C@@H]1C[C@@H]1Cl
* C[C@](C=S)(CN[C@@H]1C[C@@H]1Cl)NO, activation energy 55 ± 4 kJ/mol; ΔE -79 ± 4 kJ/mol  (addition)